[R]CC(=O)F with silane: computed barriers against R (gas phase, electronic energies; reactants and products apart; closed-shell steps only; lowest routes found; machine-learned potential, ±0.02 eV)

R = methoxycarbonyl: COC(=O)CC(=O)F.[SiH4] → COC(=O)CC(=O)[SiH3].F

R,barrier / eV,reaction energy / eV
fluoro,2.62,0.11
cyano,2.62,0.10
ethyl,2.69,0.30
methoxycarbonyl,2.69,0.12
methylthio,2.72,0.09
H,2.73,0.30
chloromethyl,2.73,0.24
amino,2.89,0.25